Calculated reaction path (gas phase, electronic energies; from a machine-learned potential, ±3 kJ/mol)

C[C@@H]1OC[C@]2(C)C[C@]12Cl → C=C1[C@H](C)OC[C@@]1(C)Cl

Start (Å)
C 2.209 0.965 1.103
C 0.740 0.915 0.769
O 0.087 0.028 1.672
C -1.129 -0.390 1.063
C -0.842 -0.483 -0.419
C -1.985 -0.487 -1.388
C 0.480 -1.133 -0.754
C 0.391 0.351 -0.592
Cl 0.630 1.415 -1.956
H 2.352 1.355 2.108
H 2.639 -0.033 1.050
H 2.727 1.612 0.397
H 0.296 1.916 0.836
H -1.923 0.346 1.234
H -1.415 -1.336 1.521
H -2.645 0.362 -1.205
H -2.572 -1.401 -1.296
H -1.623 -0.418 -2.412
H 1.003 -1.691 0.010
H 0.585 -1.493 -1.767

Saddle point (Å), 222 kJ/mol above the start
C 2.155 0.457 1.321
C 0.761 0.786 0.857
O -0.185 0.230 1.787
C -1.389 0.002 1.092
C -1.006 -0.229 -0.327
C -1.932 -0.714 -1.363
C 1.062 -0.762 -1.178
C 0.327 0.188 -0.480
Cl -0.077 2.083 -1.736
H 2.326 0.903 2.298
H 2.294 -0.620 1.404
H 2.885 0.867 0.624
H 0.619 1.865 0.793
H -2.049 0.884 1.109
H -1.920 -0.834 1.545
H -2.740 0.017 -1.439
H -2.378 -1.669 -1.082
H -1.456 -0.777 -2.335
H 2.088 -0.974 -0.915
H 0.619 -1.302 -1.998

Product (Å), -10 kJ/mol from the start
C 2.091 0.102 1.514
C 0.874 0.688 0.846
O -0.263 0.484 1.690
C -1.446 0.441 0.899
C -1.019 0.311 -0.573
C -1.814 -0.705 -1.359
C 1.206 -0.662 -1.282
C 0.458 0.056 -0.451
Cl -1.218 1.929 -1.385
H 2.221 0.550 2.496
H 1.976 -0.974 1.630
H 2.982 0.308 0.924
H 1.014 1.766 0.691
H -2.047 1.335 1.056
H -2.021 -0.435 1.202
H -2.872 -0.449 -1.344
H -1.679 -1.690 -0.913
H -1.486 -0.736 -2.395
H 2.259 -0.814 -1.092
H 0.793 -1.105 -2.177

Bond lengths, start to saddle to product (Å; atoms in order): C5-C7 1.51, 2.30, 2.53; C8-Cl9 1.75, 2.31, 2.68; C5-Cl9 2.85, 2.86, 1.82